Calculated reactions, lowest barriers found (electronic energies, gas phase; reactants and products apart; closed-shell steps only; ±3 kJ/mol)

{"reactant": "C/C=C(\\N)OC.C=CC(=S)C=S", "reactions_kj_mol": [{"product": "COC(=N)[C@H](C)[C@@H](C)C(=S)C=S", "barrier": 120, "reaction_energy": -149, "type": "addition"}]}


{"reactant": "CN(CC(O)SNS)SC=O", "reactions_kj_mol": [{"product": "CN(CC(O)[SH+]N[S-])SC=O", "barrier": 187, "reaction_energy": 145, "type": "[1,3] hydrogen shift"}, {"product": "CN(S)CC(O)SN(S)C=O", "barrier": 222, "reaction_energy": -21}, {"product": "C/N=C/C(O)SNS.OC=S", "barrier": 237, "reaction_energy": 36}, {"product": "C=NCC(O)SNS.OC=S", "barrier": 245, "reaction_energy": 50}, {"product": "C/N=C\\C(O)SNS.OC=S", "barrier": 251, "reaction_energy": 56}, {"product": "CN(CC=O)SC=O.SNS", "barrier": 255, "reaction_energy": 76}, {"product": "CN(/C=C\\SNS)SC=O.O", "barrier": 306, "reaction_energy": 61, "type": "loss of water"}, {"product": "CN(C)SC=O.O=CSNS", "barrier": 394, "reaction_energy": 37}]}


{"reactant": "C=C(Cl)[C@H]1C[C@@H](CF)C=N1", "reactions_kj_mol": [{"product": "C=C1C=NC(C(=C)Cl)C1.F", "barrier": 257, "reaction_energy": 34, "type": "loss of hydrogen fluoride"}, {"product": "C=C(Cl)C1=NC=C(CF)C1.[H][H]", "barrier": 261, "reaction_energy": 119, "type": "loss of hydrogen"}, {"product": "C=C=C1CC(CF)C=N1.Cl", "barrier": 308, "reaction_energy": 120, "type": "loss of hydrogen chloride"}, {"product": "C#C[C@H]1C[C@@H](CF)C=N1.Cl", "barrier": 320, "reaction_energy": 139, "type": "loss of hydrogen chloride"}, {"product": "C#CCl.FCC1CC=NC1", "barrier": 345, "reaction_energy": 197}]}


{"reactant": "C=N[C@](O)(Br)[Si@@H]1SOC=C1C", "reactions_kj_mol": [{"product": "C=N[C@]1(Br)SOC=C(C)[Si@@H]1O", "barrier": 120, "reaction_energy": -78}, {"product": "CC1=[SiH]SOC1C/N=C(\\O)Br", "barrier": 212, "reaction_energy": 127, "type": "[3,3] sigmatropic shift"}, {"product": "C=NC(O)(Br)/[Si](S)=C(\\C)C=O", "barrier": 235, "reaction_energy": 36}, {"product": "C=C1[C@@H]2OS[Si@H]1[C@@](O)(Br)N2C", "barrier": 255, "reaction_energy": 54}]}